[1,4] shift of a group: 5 computed examples (gas phase, no zero-point energy; closed-shell steps only)

reaction energy in kJ/mol
CCC1=C(CS)CSN=C1C → C=C1C[S+](S)[N-]C(C)=C1CC: 101 ± 3
OCCN(C(F)=S)N1CC1 → OCC[N+]1=C(F)SCC[N-]1: -9 ± 3
S=C1OSS1 → [S-]SC1=[S+]O1: 154 ± 2
CC1[S+](/N=C\[S-])C1(Br)ON → C[C@H]1SN=CS[C@]1(Br)ON: -155 ± 3
CN/C(=N/N)SCCF → CN/C([S-])=N/[NH2+]CCF: -6 ± 3